Computed reactions and their energies (gas phase, electronic energies; relative to separate molecules; products apart, ions in contact; closed-shell steps only; from a machine-learned potential)

C#C/C=C/C(C)([O-])O

| product | reaction energy (kcal/mol) |
|---|---|
| [CH-]=C=CC(O)C(C)=O | 4.5 ± 0.4 |
| [CH-]=C=CC(C)C(=O)O | -3.8 ± 0.3 |

C[C@H](O)/N=C1\C[C@H]1C

| product | reaction energy (kcal/mol) |
|---|---|
| C/C=C(C)\N=C(/C)O | -35.2 ± 0.6 |
| C/C=N/C1=CC1C.O | 28.8 ± 0.6 |
| CC1CC1=N.CC=O | 14.2 ± 0.6 |

C=C1O[C@H]2S[C@@H]12.CC1=C(F)C1C

| product | reaction energy (kcal/mol) |
|---|---|
| C[C@@H]1[C@@]2(F)S[C@H]3C=C(C[C@@]12C)O3 | -47.0 ± 0.8 |
| C=C1[C@H](C)[C@@]1(F)[C@@]1(C)O[C@H]2S[C@H]21 | -43.1 ± 0.8 |

O/C=C1\CC1(Br)CCl

| product | reaction energy (kcal/mol) |
|---|---|
| C=C1[C@H](O)[C@]1(Br)CCl | 6.5 ± 0.6 |
| Br.O=CC1=C(CCl)C1 | 25.0 ± 0.6 |
| O=CC1=CC1(Br)CCl.[H][H] | 40.5 ± 0.6 |

CC(C)COCCN

| product | reaction energy (kcal/mol) |
|---|---|
| C=COCC(C)C.N | 9.6 ± 0.6 |
| C=CN.CC(C)CO | 11.0 ± 0.6 |
| CC(C)C=O.CCN | 3.0 ± 0.6 |
| C=N.COCC(C)C | 23.4 ± 0.6 |

CCC(=N)C(C)O

| product | reaction energy (kcal/mol) |
|---|---|
| C/C=C(/N)C(C)O | 6.1 ± 0.5 |
| CC[C@]1(N)C[C@H]1O | 18.9 ± 0.5 |
| CC=O.CCC=N | 19.1 ± 0.5 |
| CC.CC(O)C#N | 11.3 ± 0.5 |
| CCC(C)C(=N)O | -11.2 ± 0.5 |

CC1CN(C)CN1

| product | reaction energy (kcal/mol) |
|---|---|
| C=NC(C)CNC | 9.1 ± 0.5 |
| C.CN1CC=NC1 | 13.6 ± 0.5 |
| CC1=NCN(C)C1.[H][H] | 23.2 ± 0.5 |
| C/C=N/CN(C)C | 11.4 ± 0.5 |
| C/C=N\CN(C)C | 14.2 ± 0.5 |

COC[C@]12C[C@H]1C(C)=C2F

| product | reaction energy (kcal/mol) |
|---|---|
| COCC1=C(F)C(C)=CC1 | -44.4 ± 0.7 |
| C=C1C(COC)=C(F)C1C | -17.0 ± 0.7 |
| CO/C=C1\CC=C(C)C1F | -43.9 ± 0.7 |
| C=C1CCC(COC)=C1F | -42.1 ± 0.7 |

C=C(C)N(C)C(=N)N

| product | reaction energy (kcal/mol) |
|---|---|
| CC(C)=[N+](C)C(=N)[NH-] | 23.7 ± 0.6 |
| CN=C(C)C.N#CN | 13.9 ± 0.6 |
| C=C(C)[NH+](C)C(=N)[NH-] | 31.0 ± 0.6 |
| CN=C(C)C.N=C=N | 17.4 ± 0.6 |
| C/N=C(\C)CC(=N)N | -5.5 ± 0.6 |
| C=C(C)NC.N#CN | 16.3 ± 0.6 |
| CN1C(N)=NC1(C)C | 3.8 ± 0.6 |
| CC1CNC(=N)N1C | -14.9 ± 0.6 |

C=C1C=CCO1.CB1CSS1

| product | reaction energy (kcal/mol) |
|---|---|
| CB1CSSC2C=C(C1)OC2 | -12.6 ± 0.8 |
| C=C1/C=C\CSSCB(C)O1 | -35.2 ± 0.8 |

CC1=C(S)PC1.NC1=CN=C=C1

| product | reaction energy (kcal/mol) |
|---|---|
| CC1=C([S-])PC1.[NH2+]=C1C=CN=C1 | -46.2 ± 2.2 |

C=C=C(F)[C@H](OC)[C@@H](C)N

| product | reaction energy (kcal/mol) |
|---|---|
| C=C1[NH2+][C@H](C)[C@@H](OC)[C-]1F | 23.4 ± 0.7 |
| C=C/C(F)=C/OC.CC=N | 2.4 ± 0.7 |
| C=C/C(F)=C\C(C)N.C=O | -7.5 ± 0.7 |
| C=C[C@]1(F)CO[C@@H]1[C@@H](C)N | -18.4 ± 0.7 |